Computed reactant, transition state and product (gas phase, electronic energies; machine-learned potential, ±3 kJ/mol)

C[C@@H](N(C)S)[C@@]1(N)CS1 → C[C@H]([C@H](N)C=S)N(C)S

21
reactant, positions in Å
C 0.69 0.76 1.34
C 0.38 -0.09 0.11
N -0.48 -1.25 0.38
C 0.21 -2.32 1.09
S -2.02 -0.91 1.04
C -0.12 0.77 -1.03
N -1.14 1.71 -0.70
C 0.88 1.22 -2.02
S -0.17 -0.13 -2.66
H 1.18 0.16 2.10
H 1.35 1.58 1.07
H -0.22 1.19 1.76
H 1.31 -0.54 -0.25
H 1.12 -2.57 0.54
H -0.44 -3.20 1.11
H 0.48 -2.06 2.12
H -2.75 -1.36 0.00
H -1.42 2.23 -1.52
H -1.95 1.26 -0.31
H 0.73 2.19 -2.47
H 1.91 0.95 -1.86

21
transition state, 173 kJ/mol above the reactant
C 0.76 0.66 1.57
C 0.42 -0.03 0.26
N -0.66 -1.02 0.32
C -0.18 -2.38 0.58
S -2.04 -0.58 1.21
C 0.09 0.91 -0.87
N -0.79 1.93 -0.65
C 0.62 0.66 -2.17
S 1.39 -0.75 -2.72
H 1.02 -0.09 2.32
H 1.61 1.33 1.44
H -0.07 1.24 1.97
H 1.29 -0.58 -0.10
H 0.55 -2.62 -0.20
H -1.02 -3.07 0.50
H 0.28 -2.49 1.57
H -2.91 -0.56 0.19
H -1.36 2.25 -1.41
H -1.17 2.03 0.27
H 0.32 1.42 -2.90
H 1.33 1.35 -1.36

21
product, 32 kJ/mol relative to the reactant
C 0.75 0.53 1.65
C 0.51 -0.00 0.24
N -0.62 -0.94 0.12
C -0.21 -2.33 0.32
S -2.02 -0.55 1.03
C 0.42 1.13 -0.78
N -0.76 2.00 -0.72
C 0.55 0.66 -2.21
S 1.28 -0.68 -2.73
H 0.81 -0.30 2.37
H 1.69 1.07 1.70
H -0.05 1.19 1.98
H 1.38 -0.59 -0.05
H 0.56 -2.56 -0.42
H -1.07 -2.98 0.16
H 0.19 -2.52 1.32
H -2.89 -0.52 0.02
H -1.59 1.43 -0.80
H -0.81 2.45 0.18
H 0.11 1.35 -2.93
H 1.29 1.78 -0.62

Bond lengths, start to saddle to product (Å; atoms in order): C6-S9 1.86, 2.81, 2.80; C8-H21 1.08, 1.29, 2.08; C6-H21 2.20, 1.41, 1.10